Easiest reactions found, calculated (gas phase, electronic energies; products apart; from a machine-learned potential)

# C=N/C(C=C(C)C)=N/N

| product | reaction energy (kcal/mol) | barrier (kcal/mol) |
|---|---|---|
| C=N/C(=C/C(C)C)N=N | 12 ± 1 | 36 ± 1 |

# C=C(CC)C(C)(C)Br

| product | reaction energy (kcal/mol) | barrier (kcal/mol) |
|---|---|---|
| Br.C=C(C)C(=C)CC | 19 ± 1 | 42 ± 1 |
| CCC(CBr)=C(C)C | 0 ± 1 | 42 ± 2 |
| CCC1(Br)CC1(C)C | 8 ± 1 | 51 ± 1 |
| C#CCC.CC(C)Br | 36 ± 1 | 114 ± 2 |

# CNC(C)OC(=S)C(=O)O

| product | reaction energy (kcal/mol) | barrier (kcal/mol) |
|---|---|---|
| CNC(C)SC(=O)C(=O)O | -6 ± 1 | 15 ± 1 |
| CC1OC(=S)C(O)(O)N1C | 1 ± 1 | 41 ± 1 |
| CNC(C)OC=S.O=C=O | -5 ± 1 | 74 ± 1 |